Easiest reactions found, calculated (gas phase, electronic energies; products apart; closed-shell steps only; from a machine-learned potential)

reactant: O=[N+]([O-])OCC(F)(F)F
product: O=CC(F)(F)F.O=NO
barrier: 45 ± 1 kcal/mol
reaction energy: -14 ± 1 kcal/mol

reactant: O=[N+]([O-])OCC(F)(F)F
product: F.O=[N+]([O-])OC=C(F)F
barrier: 78 ± 1 kcal/mol
reaction energy: +36 ± 1 kcal/mol

---

reactant: N#CCCC(C#N)CO
product: C=O.N#CCCC=C=N
barrier: 55 ± 1 kcal/mol
reaction energy: +46 ± 1 kcal/mol

reactant: N#CCCC(C#N)CO
product: C=C(C#N)CCC#N.O
barrier: 66 ± 1 kcal/mol
reaction energy: +12 ± 1 kcal/mol

reactant: N#CCCC(C#N)CO
product: C=C(C#N)CO.C=C=N
barrier: 72 ± 1 kcal/mol
reaction energy: +51 ± 1 kcal/mol

reactant: N#CCCC(C#N)CO
product: N#CCCC1COC1=N
barrier: 82 ± 1 kcal/mol
reaction energy: +12 ± 1 kcal/mol

reactant: N#CCCC(C#N)CO
product: N#CC(CO)CC=C=N
barrier: 95 ± 1 kcal/mol
reaction energy: +27 ± 1 kcal/mol

reactant: N#CCCC(C#N)CO
product: N#C[C@H]1CCC(=N)[C@H]1O
barrier: 97 ± 1 kcal/mol
reaction energy: -1 ± 1 kcal/mol

reactant: N#CCCC(C#N)CO
product: C=O.N#CCCCC#N
barrier: 97 ± 1 kcal/mol
reaction energy: +20 ± 1 kcal/mol

---

reactant: O=[N+]([O-])OCCCO
product: O=CCCO.O=NO
barrier: 47 ± 1 kcal/mol
reaction energy: -20 ± 1 kcal/mol

reactant: O=[N+]([O-])OCCCO
product: C=CCO.O=[N+]([O-])O
barrier: 51 ± 1 kcal/mol
reaction energy: +19 ± 1 kcal/mol

reactant: O=[N+]([O-])OCCCO
product: OC1CCON(O)O1
barrier: 65 ± 2 kcal/mol
reaction energy: +2 ± 1 kcal/mol